Calculated start, saddle point and product (gas phase, no zero-point energy; ±2 kJ/mol)

FC1=NNCO1 → C=[NH+]/N=C(\[O-])F (ring opening)

9
reactant, positions in Å
F -0.331 2.257 -1.119
C -0.171 1.159 -0.445
N 0.133 1.104 0.783
N 0.142 -0.320 1.071
C 0.150 -0.954 -0.235
O -0.375 0.041 -1.150
H -0.731 -0.497 1.556
H -0.465 -1.846 -0.279
H 1.173 -1.159 -0.547

9
transition state, 64 kJ/mol above the reactant
F -0.206 2.444 -0.914
C -0.106 1.202 -0.487
N -0.223 1.056 0.819
N -0.292 -0.348 0.976
C 0.435 -0.996 0.093
O 0.076 0.301 -1.347
H -1.223 -0.681 1.177
H 1.465 -0.698 -0.018
H 0.149 -2.001 -0.185

9
product, -19 kJ/mol relative to the reactant
F -0.071 2.756 -0.591
C 0.115 1.431 -0.528
N -0.507 0.961 0.579
N -0.383 -0.367 0.734
C 0.202 -1.323 0.072
O 0.753 0.877 -1.387
H -0.875 -0.646 1.572
H 0.745 -1.099 -0.826
H 0.097 -2.311 0.489

Bond lengths, start to saddle to product (Å; atoms in order): C5-O6 1.45, 1.97, 2.70


CO[C@H]1C(N)=N[C@H]1C → C/C=N\C(N)=C\OC (ring opening)

18
reactant, positions in Å
C -0.207 -1.829 0.723
O -1.301 -1.027 0.305
C -1.021 0.303 -0.014
C -0.045 1.126 0.787
N 0.081 1.327 2.130
N 0.666 1.602 -0.180
C -0.080 0.766 -1.177
C 0.785 -0.253 -1.877
H 0.531 -1.245 1.274
H -0.615 -2.592 1.379
H 0.276 -2.312 -0.125
H -1.995 0.788 -0.088
H -0.750 1.198 2.679
H 0.651 2.112 2.400
H -0.595 1.388 -1.912
H 1.419 0.247 -2.607
H 1.433 -0.767 -1.171
H 0.173 -0.991 -2.399

18
transition state, 131 kJ/mol above the reactant
C -0.496 -1.911 0.975
O -1.544 -0.973 0.749
C -1.159 0.173 0.108
C -0.160 1.059 0.611
N 0.341 1.048 1.891
N 0.233 1.881 -0.345
C 0.062 1.120 -1.469
C 0.952 -0.050 -1.798
H 0.347 -1.450 1.490
H -0.917 -2.699 1.592
H -0.158 -2.333 0.028
H -1.995 0.653 -0.378
H -0.331 0.862 2.617
H 0.959 1.817 2.088
H -0.292 1.658 -2.351
H 1.799 0.304 -2.395
H 1.341 -0.517 -0.896
H 0.427 -0.800 -2.388

18
product, 7 kJ/mol relative to the reactant
C -0.904 -2.400 1.171
O -1.224 -1.040 1.392
C -0.895 -0.243 0.317
C -0.296 0.935 0.534
N 0.156 1.340 1.789
N -0.136 1.921 -0.457
C 0.519 1.680 -1.523
C 1.251 0.434 -1.916
H 0.170 -2.528 1.024
H -1.221 -2.950 2.051
H -1.432 -2.786 0.295
H -1.233 -0.559 -0.661
H -0.284 0.828 2.539
H 0.073 2.338 1.910
H 0.563 2.501 -2.235
H 2.210 0.705 -2.357
H 1.402 -0.226 -1.067
H 0.689 -0.109 -2.677

Changing bonds at start, saddle and product (Å; atoms numbered as listed): C3-C7 1.57, 2.21, 3.01